Calculated reaction energies (gas phase, no zero-point energy; reactants and products apart; from a machine-learned potential, ±0.5 kcal/mol)

{
  "reactant": "CCC(C)=C=N[SiH3]",
  "reactions_kcal_mol": [
    {
      "product": "CCC(C)C#[N+][SiH2-]",
      "reaction_energy": 19.0,
      "type": "[1,4] hydrogen shift"
    },
    {
      "product": "C/C=C(\\C)C#N.[SiH4]",
      "reaction_energy": 15.8
    },
    {
      "product": "C=C.CC#CN[SiH3]",
      "reaction_energy": 39.2,
      "type": "loss of ethylene"
    },
    {
      "product": "CCC1=C(N[SiH3])C1",
      "reaction_energy": 25.6
    }
  ]
}

{
  "reactant": "C=C(Br)CSP.O=C(Br)N1OS1",
  "reactions_kcal_mol": [
    {
      "product": "OC(Br)(C/C(Br)=C/SP)N1OS1",
      "reaction_energy": -14.9,
      "type": "addition"
    }
  ]
}